Isomers by computed energy, kcal/mol (gas phase, no zero-point energy; best shapes found; ±0.6 kcal/mol)

C=NC(=C)C(O)CC  0.0
C=C(/C=C/CO)NC  1.0
C=C(NC)C1CCO1  10.2

C/C=N/C(=O)NCCN  0.0
CC1CNC(OCN)=N1  5.3
C/C=N/C1(OCN)CN1  45.1
C=CNC1(OCN)CN1  54.3
C=[NH+][C-](/N=C/C)OCN  63.0

N=C(O)SSC(=O)O  0.0
O=CONC(=O)SS  39.8
O=CSSC(=O)NO  42.3
O=C1NOC(O)SS1  43.0
OC1=NOC(O)SS1  54.7

C=C(CO)P(C)(=N)OC  0.0
C=C(CO)P(C)NOC  59.6
CONP(C)C1(C)CO1  68.8

CC1=C([C@H](C)O)[C@H]([SiH3])C(=O)C1  0.0
CC1=C(C(C)O)C([SiH3])=COC1  16.2
C[C@H]1C[C@@]1(C([SiH3])=C=O)[C@H](C)O  22.4
C=C(C)/C(=C(/[SiH3])C=O)C(C)O  23.8
CC1=C([C@H](C)O)[C@@]2([SiH3])O[C@H]2C1  28.6

C/[O+]=C(/CC(=O)O)O[B-](F)(F)F  0.0
CO/C(=C\C(O)=[OH+])O[B-](F)(F)F  11.4
COC(F)(CC(=O)O)OB(F)F  19.3
C=C(O)/[O+]=C(/OC)O[B-](F)(F)F  31.1